Calculated reaction energies (electronic energies, gas phase; reactants and products apart; closed-shell steps only)

C=CNF.CCC(=O)CS
* C/C=N\F.CCC1(O)CS1, ΔE = -24 ± 3 kJ/mol
* CCC(O)(CS)C/C=N\F, ΔE = -109 ± 3 kJ/mol  (addition)
* C=CN(F)C(O)(CC)CS, ΔE = -52 ± 3 kJ/mol  (addition)
* CCC(=O)CSCCNF, ΔE = -93 ± 3 kJ/mol  (addition)
COB(C(C)C)C(C)N
* C=CC.COBC(C)N, ΔE = 119 ± 3 kJ/mol  (loss of propene)
* C=CN.COBC(C)C, ΔE = 100 ± 3 kJ/mol
* C=O.CC(C)BC(C)N, ΔE = 249 ± 3 kJ/mol  (loss of formaldehyde)
* CC=N.COBC(C)C, ΔE = 88 ± 3 kJ/mol
C=C(C)C(C)=C=C=CF
* CC1=C(C)C(=C=CF)C1, ΔE = -2 ± 3 kJ/mol  (ring closure (ring of 4))
* CC1=C(C)CC(F)C#C1, ΔE = 55 ± 3 kJ/mol  (ring closure (ring of 6))
C[C@@H](Cl)O[C@H](N)C=O
* C=COC(N)C=O.Cl, ΔE = 102 ± 2 kJ/mol  (loss of hydrogen chloride)
* C[C@@H](Cl)O[C@@H]1N[C@H]1O, ΔE = 87 ± 2 kJ/mol
* CC(Cl)OC=N.[C-]#[O+].[H][H], ΔE = 108 ± 2 kJ/mol
* C[C@@]1(Cl)O[C@H](N)[C@@H]1O, ΔE = 11 ± 2 kJ/mol
CN1O[C@@H]2C[C@@H]21.O=CC1=[PH]=C1
* C[N+]1(C2P/C2=C\[O-])OC2CC21, ΔE = 15 ± 3 kJ/mol  (addition)
* C[N+]1(PC=C=C[O-])OC2CC21, ΔE = 38 ± 3 kJ/mol
* C[N+]1(/C(C=P)=C\[O-])OC2CC21, ΔE = -89 ± 3 kJ/mol
* CN1C=C(C=O)PC1CC=O, ΔE = -550 ± 3 kJ/mol
FC1=C(Cl)[C@@]23C[C@@]12OO3
* O=C1CC(=O)C(Cl)=C1F, ΔE = -667 ± 3 kJ/mol
* FC1=C(Cl)C=C2OOC21, ΔE = -165 ± 3 kJ/mol
CC[SiH](C)C(=O)CF
* C=C=O.CC[SiH](C)F, ΔE = -125 ± 2 kJ/mol  (loss of ketene)
* CC[SiH](C)O/C=C\F, ΔE = -74 ± 2 kJ/mol
* CC[Si@@]1(C)O[C@H]1CF, ΔE = -32 ± 2 kJ/mol
* CC[C@@]1(CF)O[Si@H]1C, ΔE = -2 ± 2 kJ/mol
* CC[SiH](C)/C(O)=C\F, ΔE = 30 ± 2 kJ/mol  ([1,3] hydrogen shift)
* CC/[Si](C)=C(\O)CF, ΔE = 116 ± 2 kJ/mol  ([1,3] hydrogen shift)
* CC[SiH](C)CF.[C-]#[O+], ΔE = 5 ± 2 kJ/mol  (loss of carbon monoxide)
N#CN=N.OC(O)=C1CO1
* N#CNNC1(C(=O)O)CO1, ΔE = -279 ± 3 kJ/mol  (addition)
C[C@@]1(S)O[C@H](Cl)[C@@]1(C)F
* CC(=S)[C@](C)(F)[C@H](O)Cl, ΔE = -40 ± 3 kJ/mol
* C/C(F)=C(/C)S.O=CCl, ΔE = 23 ± 3 kJ/mol  (retro-[2+2] cycloaddition)
* C=C1[C@@H](Cl)O[C@@]1(C)S.F, ΔE = 76 ± 3 kJ/mol  (loss of hydrogen fluoride)
* C=C1O[C@H](Cl)[C@@]1(C)F.S, ΔE = 99 ± 3 kJ/mol  (loss of hydrogen sulfide)
* CC(=S)O[C@H](Cl)[C@@H](C)F, ΔE = -43 ± 3 kJ/mol
C=C1SCCS1
* C=C.S=C1CS1, ΔE = 184 ± 2 kJ/mol  (loss of ethylene)
* C=CSC(C)=S, ΔE = 47 ± 2 kJ/mol
* C=[C-][S+]1CCS1, ΔE = 253 ± 2 kJ/mol  ([1,2] shift of a group)
C=CN(C)C(=S)/C(N=O)=N/N
* C=CN(C)C(=S)/C(N=N)=N/O, ΔE = -19 ± 3 kJ/mol  ([1,5] hydrogen shift)
* C[N+]1=C(/C(N=O)=N/N)SC[CH-]1, ΔE = 90 ± 9 kJ/mol  (ring closure (ring of 5))
C[C@@H](N)[C@](C)(N=S)C(=O)F
* C[C@H]1NSN[C@]1(C)C(=O)F, ΔE = -90 ± 9 kJ/mol
* C[C@H]1N[C@](O)(F)[C@@]1(C)N=S, ΔE = 58 ± 9 kJ/mol